Isomers by computed energy, kcal/mol (gas phase, electronic energies; best shapes found)

isomer,energy
O=C1CCOC1O,0
O=C[C@]1(O)C[C@@H]1O,22 ± 1
O[C@@H]1O[C@H]2C[C@@]12O,42 ± 1

isomer,energy
CCN1C=CSC(F)=C1Cl,0
CC[N+]1=C[C@@H]2S[C@]2(F)[C-]1Cl,16 ± 1
CCC1C=[S+][C-](F)C(Cl)=N1,18 ± 1

isomer,energy
N=CC(=O)C(=O)C(O)O,0
O=C1C(O)=CNOC1O,25 ± 1
O=C1CNOC(O)C1=O,30 ± 1
O=C=C(O)CNOC=O,38 ± 1
O=CC(=O)C(=O)CNO,39 ± 1
C=NOC(O)C(O)=C=O,53 ± 1
O=C/C([O-])=C(/O)C[NH+]=O,59 ± 2
O=C1C[NH2+]OC(O)=C1[O-],76 ± 1

isomer,energy
C=CN(CC)C(C)=S,0
C=C1SCCN1CC,0
CC[N+]1=C(C)SC[CH-]1,31 ± 1
C=C1S[CH-]C[NH+]1CC,72 ± 1

isomer,energy
CC1=C2CNNC(CCS1)S2,0
C=CC1NNC/C(=C(\C)S)S1,9 ± 1
C=C/C=N/NC/C(S)=C(\C)S,13 ± 1
C/C=C/S/C(CN=N)=C(/C)S,16 ± 1
C/C(S)=C1\CNN2[C@@H](C)[C@@H]2S1,18 ± 1

isomer,energy
CS[C@@H]1CC[C@@H](CCl)C1,0
CS/C=C/CC(C)CCl,15 ± 1
CSC[C@@H]1C[C@H](C)[C@H]1Cl,15 ± 1
CC1CC([CH-][S+](C)Cl)C1,46 ± 1